[4+2] cycloaddition, calculated (electronic energies, gas phase; relative to separate molecules; closed-shell steps only; machine-learned potential)

(reaction energy; kJ/mol)
C=C/C(P)=C/O.C=CC/C=C\Br | C=CC[C@H]1[C@@H](Br)CC=C(P)[C@@H]1O | -174 ± 4
C/C(N)=C\C=N.CC1=NCN=C1 | C[C@]12C=NCN1[C@@](C)(N)C=CN2 | -40 ± 4
C=C(C=N)NC.NC1=CC1(O)O | CNC1=CN[C@]2(N)[C@H](C1)C2(O)O | -191 ± 4
CC(O)=C=S.F/C(Br)=C/C=S | C/C(O)=C1/SC=CC(F)(Br)S1 | -227 ± 3
C=C(F)N=C=O.CC(Cl)CC=N | C[C@H](Cl)C[C@H]1NCC(F)=NC1=O | -112 ± 4
CC(O)/C=C/F.N#CC=O | C[C@H](O)[C@H]1N=C=CO[C@@H]1F | 90 ± 3
O=NC(=O)CS.S=C1C=CPC1 | O=N[C@]1(CS)O[C@@H]2C=C(CP2)S1 | 95 ± 9
C=C=C(Cl)C#N.C=c1onc(C)c1=C | Cc1noc2c1CC/C(=C(\Cl)C#N)C2 | -320 ± 4
CC(O)=C=S.F/C(Br)=C/C=S | C/C(O)=C1/SSC=CC1(F)Br | -242 ± 3
C=CC(C)(S)Cl.O=c1[nH]occ1O | C[C@](S)(Cl)[C@H]1C[C@H]2ONC(=C2O)O1 | 195 ± 4
N/C=C/C=C/P.N=C[C@H]1C[C@@H]1N | N[C@H]1C=C[C@@H](P)[C@@H]([C@H]2C[C@@H]2N)N1 | -113 ± 4